Loss of ketene, calculated (gas phase, no zero-point energy; products apart; closed-shell steps only; machine-learned potential, ±0.6 kcal/mol)

(reaction energy, barrier; kcal/mol)
C=C(C)C(N)C(C)=O>>C=C=O.CC(C)=CN  24.3  62.8
C=C(O)OC1=CC1(Cl)ON>>C=C=O.NOC1(Cl)C=C1O  11.3  56.5
C=COC=C=NC(=C)O>>C=C=O.C=COCC#N  -14.7  31.9
C#CO/C(N)=C/CC>>C=C=O.CCC#CN  -1.1  38.2
C=C(O)C/C=C/Br>>C=C=O.C=CCBr  15.8  47.0
CC(=O)[C@H]1C[C@H](C)CC1=O>>C=C=O.CC1CC=C(O)C1  41.9  54.8